Calculated reactions, lowest barriers found (gas phase, no zero-point energy; products apart; closed-shell steps only)

reaction, barrier, reaction energy (kJ/mol)
FC1C=C1[SiH3]>>F[SiH2]C1C=C1,177 ± 2,-160 ± 1
FC1C=C1[SiH3]>>F.[SiH2]=C1C=C1,251 ± 2,171 ± 1
FC1C=C1[SiH3]>>FC1=CC1=[SiH2].[H][H],366 ± 1,289 ± 2
OCCC1=CC1C1CCC1>>C=C1CC1C1CCC1.C=O,173 ± 2,32 ± 2
OCCC1=CC1C1CCC1>>C1CC([C@H]2C[C@]23CCO3)C1,282 ± 2,-50 ± 2
OCCC1=CC1C1CCC1>>C=O.CC1=CC1C1CCC1,388 ± 2,80 ± 2
SC1=CC1c1ccncc1>>S=C=C/C=C1\C=CN=CC1,143 ± 3,-2 ± 3
SC1=CC1c1ccncc1>>S=C=CCc1ccncc1,210 ± 3,-107 ± 3
SC1=CC1c1ccncc1>>S=C1[C@H]2[C@H]1C21C=CN=CC1,220 ± 3,102 ± 3
SC1=CC1c1ccncc1>>C1=CC=NC=C1.S=C1C=C1,268 ± 3,81 ± 3
CS(=O)C1C=C1>>CSOC1C=C1,91 ± 2,4 ± 2
CS(=O)C1C=C1>>C1=CC1.C=S=O,185 ± 2,80 ± 2
CS(=O)C1C=C1>>[CH2-][S+](O)C1C=C1,210 ± 2,122 ± 2
CS(=O)C1C=C1>>CS/C=C\C=O,233 ± 2,-243 ± 2
CS(=O)C1C=C1>>CC1C2C1S2=O,250 ± 2,-67 ± 2
COC1C=C1B(O)O>>C=O.OB(O)C1=CC1,193 ± 2,56 ± 2
COC1C=C1B(O)O>>COC1(B(O)O)C=C1,195 ± 2,20 ± 2
COC1C=C1B(O)O>>C=O.OB(O)C1C=C1,206 ± 2,84 ± 2
COC1C=C1B(O)O>>C/C(=C\C=O)B(O)O,279 ± 9,-192 ± 2
CC(=O)C1C=C1c1cccs1>>O=C1C[C@]2(c3cccs3)C[C@H]12,223 ± 9,-61 ± 3
CC(=O)C1C=C1c1cccs1>>C/C(O)=C1C=C\1c1cccs1,308 ± 3,92 ± 3
CC(=O)C1C=C1c1cccs1>>C[C@]12O[C@H]3C=CSC3=C3[C@H]1[C@@H]32,314 ± 3,274 ± 3
Cc1ccc(C2C=C2)cc1>>Cc1ccc(C2=CC2)cc1,260 ± 2,-18 ± 2
Cc1ccc(C2C=C2)cc1>>CC12C=CC=C(C=C1)C=C2,346 ± 2,154 ± 2
N#Cc1ccc(C2C=C2N)cc1>>N#Cc1ccc(/C=C/[C]N)cc1,128 ± 4,4 ± 4
N#Cc1ccc(C2C=C2N)cc1>>N#CC1=CC=CC=C1.N=C1C=C1,363 ± 4,119 ± 4